Easiest reactions found, calculated (electronic energies, gas phase; reactants and products apart; closed-shell steps only)

{
 "reactant": "CNC.CO[N+](=O)[O-]",
 "reactions_kj_mol": [
  {
   "product": "CN(C)[N+](=O)[O-].CO",
   "reaction_energy": -69,
   "barrier": 128,
   "error": 2
  },
  {
   "product": "CON=O.C[NH+](C)[O-]",
   "reaction_energy": 90,
   "barrier": 206,
   "error": 2,
   "type": "substitution at oxygen"
  }
 ]
}

{
 "reactant": "C[Si](C)(C)CCC#N",
 "reactions_kj_mol": [
  {
   "product": "C=[Si](C)C.CCC#N",
   "reaction_energy": 215,
   "barrier": 388,
   "error": 2
  },
  {
   "product": "C[Si]1(C)CCC(=N)C1",
   "reaction_energy": 16,
   "barrier": 393,
   "error": 3
  },
  {
   "product": "C[Si](C)(C)C1CC1=N",
   "reaction_energy": 149,
   "barrier": 456,
   "error": 2
  }
 ]
}

{
 "reactant": "C=C(C)C(ON)SCC",
 "reactions_kj_mol": [
  {
   "product": "CC(C)=CON.CC=S",
   "reaction_energy": 84,
   "barrier": 167,
   "error": 3
  },
  {
   "product": "CCSC=C(C)C.N=O",
   "reaction_energy": 94,
   "barrier": 182,
   "error": 3
  },
  {
   "product": "CCSC(C)(C=O)CN",
   "reaction_energy": -198,
   "barrier": 241,
   "error": 9
  },
  {
   "product": "C=C(C)[C-](O[NH3+])SCC",
   "reaction_energy": 244,
   "barrier": 254,
   "error": 3,
   "type": "[1,3] hydrogen shift"
  },
  {
   "product": "CC1(C)CCSC1ON",
   "reaction_energy": -91,
   "barrier": 380,
   "error": 3
  }
 ]
}